Isomers, calculated energies in kcal/mol (gas phase, electronic energies; best shapes found; from a machine-learned potential, ±0.6 kcal/mol)

isomer,energy
C[C@H]1OCC[C@@]1(N)CCl,0.0
C[C@]1(CCl)OCC[C@H]1N,0.0
CCOC(C)C(=N)CCl,11.3
C[C@H]1OCC[C@@]1([NH3+])[CH-]Cl,61.0